Calculated reactions, lowest barriers found (electronic energies, gas phase; relative to separate molecules; products apart, ions in contact; closed-shell steps only)

**NOC1=NCC1.[CH2-]/[NH+]=[Si](\F)CC**

| product | barrier (kJ/mol) | reaction energy (kJ/mol) |
|---|---|---|
| CC[Si-](F)NCCC[N+]#CON | 282 ± 9 | 10 ± 9 |

* * *

**C=CC=C(N)N**

| product | barrier (kJ/mol) | reaction energy (kJ/mol) |
|---|---|---|
| C/C=C\C(=N)N | 116 ± 2 | -20 ± 2 |

* * *

**COC#CC(C)OC**

| product | barrier (kJ/mol) | reaction energy (kJ/mol) |
|---|---|---|
| C=O.CC=C=COC | 192 ± 1 | 9 ± 2 |
| CC=C=C(OC)OC | 228 ± 1 | -43 ± 1 |
| C=CC#COC.CO | 286 ± 1 | 68 ± 1 |
| C#COC.C=COC | 376 ± 1 | 100 ± 1 |
| CO/C=C1\CC1OC | 378 ± 1 | -10 ± 1 |

* * *

**C=C(N)BOC.CSB(C)C**

| product | barrier (kJ/mol) | reaction energy (kJ/mol) |
|---|---|---|
| C=C(N)BO[B-](C)(C)[S+](C)C | 231 ± 3 | -82 ± 3 |
| COBC(N)CCSB(C)C | 343 ± 3 | -51 ± 3 |

* * *

**C[C@H]1[C@@H](Cl)C(C)(C)[C@@]1(N)O**

| product | barrier (kJ/mol) | reaction energy (kJ/mol) |
|---|---|---|
| C[C@@H]1C(=O)C(C)(C)[C@@H]1Cl.N | 172 ± 3 | 36 ± 3 |
| CC(C)=CC(C)C(=[NH2+])O.[Cl-] | 202 ± 3 | 6 ± 3 |
| C[C@@H]1C(=N)C(C)(C)[C@@H]1Cl.O | 241 ± 3 | 57 ± 3 |
| CCC(Cl)C(C)(C)C(N)=O | 253 ± 3 | -109 ± 3 |

* * *

**C=C[SiH2]C1(C)S/C1=C(\F)S**

| product | barrier (kJ/mol) | reaction energy (kJ/mol) |
|---|---|---|
| C[C@]12[SiH2]CC[C@@]1(C(F)=S)S2 | 150 ± 3 | -142 ± 3 |
| C=C[SiH2]C(=C)C(=S)C(F)S | 221 ± 3 | -15 ± 3 |

* * *

**COC[S+](C)C(=O)CC(C)(C)C**

| product | barrier (kJ/mol) | reaction energy (kJ/mol) |
|---|---|---|
| COCO/C(CC(C)(C)C)=[S+]\C | 87 ± 4 | -18 ± 4 |

* * *

**C=C=C(O)C(C)SC**

| product | barrier (kJ/mol) | reaction energy (kJ/mol) |
|---|---|---|
| C=C/C(O)=C\C.C=S | 149 ± 2 | 42 ± 2 |
| C=CC(=O)C(C)SC | 191 ± 2 | -113 ± 2 |
| C=CSC.CC#CO | 268 ± 2 | 132 ± 2 |
| C=C=C=O.CCSC | 401 ± 2 | 85 ± 2 |

* * *

**N=C=C1O[SiH2][C@]2(Cl)C[C@H]12**

| product | barrier (kJ/mol) | reaction energy (kJ/mol) |
|---|---|---|
| N=CC1=CCC(Cl)=[SiH]O1 | 231 ± 3 | -4 ± 3 |
| CC1(Cl)C=C(C#N)O[SiH2]1 | 269 ± 3 | -157 ± 3 |
| N=C[C-]1[O+]=[SiH][C@]2(Cl)C[C@H]12 | 271 ± 3 | 90 ± 9 |
| N#CC1=CCC(Cl)[SiH2]O1 | 279 ± 3 | -170 ± 3 |
| N#CC(=O)[C@H]1C[C@]1([SiH3])Cl | 322 ± 3 | 32 ± 3 |
| N=C1CC2(Cl)C=C1O[SiH2]2 | 348 ± 9 | 173 ± 9 |

* * *

**C=CNC#CS.CC(O)CF**

| product | barrier (kJ/mol) | reaction energy (kJ/mol) |
|---|---|---|
| C=CN/C(=C\S)OC(C)CF | 168 ± 3 | -149 ± 3 |
| C=CN/C=C(\S)OC(C)CF | 179 ± 3 | -136 ± 3 |
| CC(CF)OCCNC#CS | 272 ± 3 | -43 ± 3 |

* * *

**C#CC#CPC.C=CSC(N)N**

| product | barrier (kJ/mol) | reaction energy (kJ/mol) |
|---|---|---|
| C#CC(=C=PC)C(C)SC(N)N | 102 ± 4 | -106 ± 4 |
| C=C=C=C(PC)C(=C)SC(N)N | 256 ± 4 | -120 ± 4 |

* * *

**COSC(N)(N)Cl**

| product | barrier (kJ/mol) | reaction energy (kJ/mol) |
|---|---|---|
| COSC(N)=[NH2+].[Cl-] | 30 ± 2 | -38 ± 2 |
| COC(N)(N)SCl | 59 ± 2 | -32 ± 2 |
| COSC(=N)N.Cl | 211 ± 2 | 26 ± 2 |
| COC(N)(Cl)SN | 252 ± 3 | -22 ± 2 |
| CO.NC1(Cl)NS1 | 270 ± 9 | 110 ± 2 |